Easiest reactions found, calculated (gas phase, no zero-point energy; closed-shell steps only; from a machine-learned potential, ±0.5 kcal/mol)

{"reactant": "CC(=O)C#CC(C)C", "reactions_kcal_mol": [{"product": "CC(C)=C=C=C(C)O", "reaction_energy": 14, "barrier": 61, "type": "[1,5] hydrogen shift"}, {"product": "CC(O)=C=C1CC1C", "reaction_energy": 28, "barrier": 75}, {"product": "CC1=C(C(C)C)C1=O", "reaction_energy": 7, "barrier": 78}]}